[R]CC(=O)Cl with acetylium (halogen transfer): computed barriers for 15 substituents R (gas phase, no zero-point energy; relative to the pair in contact; products in contact; lowest routes found; ±0.7 kcal/mol)

R = methylthio: CC#[O+].CSCC(=O)Cl → CC(=O)Cl.CSCC#[O+]

barrier, reaction energy (kcal/mol)
- dihydroxyboryl  7.0  -6.6
- formyl  15.1  8.1
- 4-aminophenyl  5.2  2.0
- 4-(trifluoromethyl)phenyl  8.4  -1.9
- propynyl  8.1  -0.3
- dimethylphosphino  7.3  -4.8
- isopropenyl  7.1  -3.2
- 2-hydroxyethyl  3.3  -6.6
- hydroxymethyl  8.2  -2.1
- oxiranyl  14.4  5.7
- chloromethyl  9.0  1.1
- trimethylsilyl  8.4  -10.0
- methoxymethyl  7.9  -3.0
- methylthio  9.7  -0.8
- 2-thienyl  7.9  -2.4